Isomers, calculated energies in kcal/mol (gas phase, electronic energies; best shapes found; from a machine-learned potential)

| isomer | energy |
|---|---|
| C=N/N=C/C(Br)=C/N | 0.0 |
| NC=C=C=NNCBr | 28.7 ± 0.6 |
| NC=C=CN/N=C/Br | 29.3 ± 0.6 |
| NC=C=C/N=N/CBr | 29.4 ± 0.6 |

| isomer | energy |
|---|---|
| C=C(C)C(=C)CC | 0.0 |
| C=CC(C)=C(C)C | 0.3 ± 0.3 |
| C=CC(C)C(=C)C | 4.3 ± 0.3 |
| C=C(C)C1(C)CC1 | 8.4 ± 0.3 |
| CC1(C)CC12CC2 | 22.0 ± 0.3 |

| isomer | energy |
|---|---|
| CC1=NC[C@@H]2N[C@@]1(C)CS2 | 0.0 |
| CC1=NCC=NC1(C)CS | 11.0 ± 0.7 |
| C/N=C(/C)C1(C)CSC=N1 | 14.8 ± 0.7 |
| CC1=[NH+]CC=NC1(C)C[S-] | 42.4 ± 0.7 |

| isomer | energy |
|---|---|
| Cl[C@@H]1OS[C@H]2C[C@@H]12 | 0.0 |
| Cl[C@H]1[C@@H]2C[C@H]1OS2 | 9.5 ± 0.5 |
| C[C@H]1OS[C][C@@H]1Cl | 22.8 ± 0.5 |